Retro-[2+2] cycloaddition, calculated (gas phase, no zero-point energy; products apart; closed-shell steps only)

barrier, reaction energy in kcal/mol
B[C@@H]1N=N[C@H]1C(=C=C)CBr>>B/C=C\C(=C=C)CBr.N#N  23 ± 2  -62 ± 1
C#CC1(C#CC)NCO1>>C#CC(=O)C#CC.C=N  42 ± 1  -4 ± 1
CC[C@@H]1C(=O)C[C@H]1C>>C/C=C/CC.C=C=O  48 ± 1  25 ± 1
O=C1CCN1C#CF>>C=C.O=C=NC#CF  53 ± 1  17 ± 1
N=C1CC(CF)O1>>C=CCF.N=C=O  54 ± 1  -2 ± 1
C=C[C@@H]1C[C@H](C(=N)N)O1>>C=CC=C.N=C(N)C=O  56 ± 2  5 ± 1
C=C[C@@H]1C[C@H](C(=N)N)O1>>C=CC(=N)N.C=CC=O  60 ± 1  6 ± 1
N/N=C/[C@@H](O)[C@@H]1CCO1>>C=C.N/N=C/C(O)C=O  64 ± 1  9 ± 1
N/N=C/[C@@H](O)[C@@H]1CCO1>>C=CC(O)/C=N/N.C=O  65 ± 1  14 ± 1
CO[C@@H]1C[C@H](C)C1(C)C>>C=COC.CC=C(C)C  71 ± 2  20 ± 1
NCC1(F)CCC1>>C=C.C=C(F)CN  72 ± 2  26 ± 1
COC1(N)COC1>>C=C(N)OC.C=O  74 ± 1  4 ± 1